Computed reactions, easiest found (gas phase, no zero-point energy; reactants and products apart; closed-shell steps only)

**CON(C)C1N=C1O**
  C/N=C/C(=N)O.C=O   barrier 40.9 ± 2.1 kcal/mol, ΔE = -53.3 ± 0.6 kcal/mol
  CO/[N+](C)=C\C(=N)[O-]   barrier 47.5 ± 0.6 kcal/mol, ΔE = -7.8 ± 0.6 kcal/mol
  C/N=C/N=C(/O)OC   barrier 56.9 ± 0.6 kcal/mol, ΔE = -69.1 ± 0.6 kcal/mol

---

**CCO/C=C(\P)CF**
  C=C.O=CC(P)CF   barrier 49.7 ± 0.6 kcal/mol, ΔE = 12.9 ± 0.6 kcal/mol
  CC.O=CC(=P)CF   barrier 61.3 ± 0.6 kcal/mol, ΔE = 4.4 ± 0.6 kcal/mol
  CCOC=C=P.CF   barrier 97.3 ± 0.6 kcal/mol, ΔE = 33.4 ± 0.6 kcal/mol

---

**CC1BCC=C1**
  B/C(C)=C\C=C   barrier 26.3 ± 0.5 kcal/mol, ΔE = 17.8 ± 0.4 kcal/mol
  B/C=C\C=C/C   barrier 35.2 ± 0.5 kcal/mol, ΔE = 18.3 ± 0.4 kcal/mol
  B1CC=CCC1   barrier 73.4 ± 0.4 kcal/mol, ΔE = -4.5 ± 0.4 kcal/mol

---

**CC1=C(Cl)NN1**
  CC(=N)C(=N)Cl   barrier 27.6 ± 0.5 kcal/mol, ΔE = -46.3 ± 0.4 kcal/mol
  CC1N=[NH+][C-]1Cl   barrier 46.2 ± 0.4 kcal/mol, ΔE = 19.1 ± 0.4 kcal/mol
  CC1=[NH+][N-]C1Cl   barrier 47.9 ± 0.4 kcal/mol, ΔE = 20.7 ± 0.4 kcal/mol

---

**CC(=N)C(F)F.c1cc[nH]c1**
  C[C@]1(C(F)F)N[C@@H]2C=C[C@H]1N2   barrier 28.3 ± 0.8 kcal/mol, ΔE = 6.1 ± 0.8 kcal/mol
  CC(NC1CC=CN1)=C(F)F   barrier 57.8 ± 0.8 kcal/mol, ΔE = 15.0 ± 0.8 kcal/mol
  C/C(=N/C1CC=CN1)C(F)F   barrier 58.6 ± 0.8 kcal/mol, ΔE = 7.2 ± 0.8 kcal/mol
  C/C(=N\C1C=CCN1)C(F)F   barrier 60.9 ± 0.8 kcal/mol, ΔE = 8.0 ± 0.8 kcal/mol

---

**N=CC[SiH3].c1ccoc1**
  [SiH3]C[C@H]1N[C@H]2C=C[C@@H]1O2   barrier 26.1 ± 0.6 kcal/mol, ΔE = -1.0 ± 0.6 kcal/mol
  N=CC[SiH2]C1C=CCO1   barrier 38.1 ± 0.6 kcal/mol, ΔE = -5.7 ± 0.6 kcal/mol
  [SiH3]/C=C/NC1C=COC1   barrier 46.2 ± 0.6 kcal/mol, ΔE = -3.0 ± 0.6 kcal/mol
  [SiH3]/C=C\NC1C=COC1   barrier 46.4 ± 0.6 kcal/mol, ΔE = -0.6 ± 0.6 kcal/mol
  [SiH3]/C=C/NC1CC=CO1   barrier 47.2 ± 0.6 kcal/mol, ΔE = -6.7 ± 0.6 kcal/mol
  N=C(C[SiH3])C1C=CCO1   barrier 53.6 ± 0.7 kcal/mol, ΔE = -7.6 ± 0.6 kcal/mol